Lowest calculated barriers found (electronic energies, gas phase; products apart; from a machine-learned potential)

reaction, barrier, reaction energy (eV)
CC1(CO)BCO1>>BCO/C(C)=C\O  0.93 ± 0.02  +0.20 ± 0.02
CC1(CO)BCO1>>OCC1=[O+]C[BH2-]C1  0.94 ± 0.02  +0.01 ± 0.02
CC1(CO)BCO1>>C=C(BCO)CO  2.69 ± 0.02  -0.60 ± 0.02
CC(C)(O)N1C=N1>>CC(C)(O)N=C=N  1.11 ± 0.09  -2.38 ± 0.02
CC(C)(O)N1C=N1>>C1=NN1.CC(C)=O  1.27 ± 0.02  +0.62 ± 0.02
CC(C)(O)N1C=N1>>C1=NN1.C=C(C)O  2.06 ± 0.02  +1.10 ± 0.02
CC(N)=C=C(F)OC=O>>C/C(N)=C(/C=O)C(=O)F  1.16 ± 0.03  -2.24 ± 0.03
CC(N)=C=C(F)OC=O>>CC(=N)C#COC=O.F  1.51 ± 0.03  +0.86 ± 0.03
CC(N)=C=C(F)OC=O>>CC#CC(=O)F.NC=O  1.75 ± 0.03  -0.37 ± 0.03
CC(N)=C=C(F)OC=O>>CC(N)(C#CF)OC=O  1.77 ± 0.03  +0.70 ± 0.03
C[C@]1([SiH3])CC(F)=C[C@@H]1F>>CC1([SiH3])C=CC(F)=C1.F  2.17 ± 0.03  +0.29 ± 0.03
C[C@]1([SiH3])CC(F)=C[C@@H]1F>>CC1([SiH3])C=CC(F)(F)C1  2.31 ± 0.03  -0.40 ± 0.03
C[C@]1([SiH3])CC(F)=C[C@@H]1F>>C[C@]12C[C@](F)(C[C@@H]1F)[SiH2]2  2.80 ± 0.09  +0.11 ± 0.03
C[C@]1([SiH3])CC(F)=C[C@@H]1F>>F[C@H]1[C@H]2C[C@]1([SiH3])C[C@H]2F  3.38 ± 0.09  +0.46 ± 0.03
C[C@]1([SiH3])CC(F)=C[C@@H]1F>>C[C@]1([SiH3])[C@@H]2[C@H](F)[C@@H]2[C@@H]1F  3.57 ± 0.09  +1.38 ± 0.03
C[C@]1([SiH3])CC(F)=C[C@@H]1F>>C=C(F)CC(F)C(=C)[SiH3]  3.66 ± 0.03  +0.70 ± 0.03